Isomers by computed energy, kJ/mol (gas phase, no zero-point energy; best shapes found; ±3 kJ/mol)

| isomer | energy |
|---|---|
| C=C(C)N(C)/C(=C/N)NC=O | 0 |
| CC(C)=[N+](C)C(=C/N)/N=C\[O-] | 71 |
| C=C1COCN/C(=C\N)N1C | 76 |